[1,3] hydrogen shift, calculated reaction energy (gas phase, no zero-point energy; closed-shell steps only; ±2 kJ/mol)

reaction energy in kJ/mol
C=C(C(C)=O)C(N)(CC)CO>>C=C(O)C(=C)C(N)(CC)CO  34
COP(=O)(O)O>>C[OH+]P(=O)([O-])O  125
CC(=O)CCNO>>C=C(O)CCNO  54
CC1=C=CP/C(=N\N)C1>>CC1=CC=P/C(=N\N)C1  -155
O=C/C=C1\CC=N1>>O=CCC1=CC=N1  150
CN(C)COP(=O)(O)O>>CN(C)COP(=O)([O-])[OH2+]  135